Loss of acetaldehyde, calculated reaction energy and barrier (electronic energies, gas phase; products apart; closed-shell steps only; ±2 kJ/mol)

reaction energy, barrier in kJ/mol
OCCn1cccc1>>C1=CCN=C1.CC=O  98  375
CC(C)C(O)(O)CC=O>>CC(C)C(=O)O.CC=O  -4  293
CSC#CCC(C)O>>C=C=CSC.CC=O  68  196
C=CO[C@@H]1CCS[C@@H]1N>>CC=O.NC1C=CCS1  21  192
CCC(O)(F)C(C)=O>>CC=O.CCC(=O)F  42  389
CSC#CCC(C)O>>CC#CSC.CC=O  62  378